Calculated reaction path (gas phase, electronic energies; ±0.6 kcal/mol)

C=NB1CCOC1O → CN=BCCOC=O

16
reactant, positions in Å
C -1.89 -2.21 -0.51
N -1.15 -1.22 -0.28
B -0.32 -0.19 -0.03
C -0.42 1.32 -0.49
C 0.72 1.93 0.33
O 1.71 0.93 0.51
C 1.05 -0.31 0.80
O 1.91 -1.37 0.49
H -2.70 -2.47 0.16
H -1.74 -2.82 -1.40
H -0.20 1.39 -1.56
H -1.38 1.80 -0.32
H 0.35 2.26 1.31
H 1.21 2.78 -0.15
H 0.89 -0.39 1.88
H 2.10 -1.33 -0.46

16
transition state, 36.4 kcal/mol above the reactant
C -0.62 -2.39 -0.67
N -1.08 -1.15 -0.49
B -0.80 0.05 -0.13
C -0.76 1.61 -0.20
C 0.69 1.93 0.21
O 1.48 0.74 0.09
C 0.84 -0.28 0.78
O 1.31 -1.46 0.67
H -1.16 -3.20 -0.19
H -0.22 -2.62 -1.66
H -0.97 1.93 -1.22
H -1.49 2.09 0.45
H 0.72 2.28 1.25
H 1.16 2.67 -0.42
H 0.51 0.03 1.78
H 0.52 -2.14 0.03

16
product, -11.3 kcal/mol relative to the reactant
C -1.41 -2.51 -0.46
N -1.12 -1.13 -0.50
B -0.84 0.08 -0.58
C -0.43 1.57 -0.59
C 0.64 1.88 0.44
O 1.83 1.13 0.19
C 1.99 -0.00 0.90
O 2.90 -0.74 0.73
H -2.30 -2.70 0.14
H -1.58 -2.89 -1.46
H -0.06 1.84 -1.58
H -1.30 2.20 -0.40
H 0.28 1.68 1.45
H 0.93 2.93 0.39
H 1.19 -0.16 1.64
H -0.58 -3.06 -0.02

Bond lengths, start to saddle to product (Å; atoms in order): B3-C7 1.61, 1.90, 3.19; O8-H16 0.96, 1.22, 4.25; C1-H16 4.08, 1.36, 1.09


C=[O+]C.NCCC(=O)F → COCF.NCCC#[O+] (halogen transfer)

20
reactant, positions in Å
C 0.68 -1.75 0.33
C 0.40 -0.61 -0.57
O 0.58 0.56 -0.36
F -0.13 -0.96 -1.73
C -0.61 -2.47 0.75
N -0.24 -3.63 1.55
H 1.30 -2.47 -0.21
H 1.22 -1.38 1.20
H -1.13 -2.82 -0.14
H -1.27 -1.76 1.26
H -0.01 -3.37 2.49
H -1.00 -4.29 1.59
C 0.05 2.08 -1.69
O -0.64 2.85 -1.00
C 0.02 3.83 -0.13
H -0.49 1.41 -2.34
H 1.11 2.25 -1.82
H -0.14 3.49 0.89
H -0.48 4.77 -0.32
H 1.07 3.88 -0.38

20
transition state, 12.5 kcal/mol above the reactant
C 1.01 -1.26 1.00
C 0.90 0.15 0.63
O 1.07 1.24 0.89
F 0.07 -0.01 -0.93
C -0.36 -1.90 1.33
N -0.09 -3.25 1.76
H 1.47 -1.80 0.17
H 1.67 -1.28 1.86
H -0.96 -1.91 0.43
H -0.88 -1.28 2.07
H 0.08 -3.31 2.75
H -0.86 -3.87 1.53
C -0.21 1.05 -2.26
O -1.04 1.96 -1.91
C -0.52 3.16 -1.28
H -0.64 0.27 -2.87
H 0.83 1.32 -2.41
H -0.64 3.05 -0.21
H -1.12 3.98 -1.65
H 0.53 3.29 -1.55

20
product, 2.9 kcal/mol relative to the reactant
C 0.28 -0.89 1.32
C 0.65 0.49 1.40
O 0.87 1.57 1.59
F 2.29 0.30 -0.70
C -1.25 -1.08 1.03
N -1.47 -2.50 0.98
H 0.89 -1.35 0.55
H 0.55 -1.32 2.29
H -1.47 -0.61 0.07
H -1.82 -0.57 1.81
H -1.94 -2.86 1.80
H -1.99 -2.79 0.16
C 1.30 0.26 -1.68
O 0.16 0.85 -1.18
C 0.13 2.27 -1.38
H 1.09 -0.79 -1.87
H 1.69 0.76 -2.56
H 0.97 2.75 -0.87
H -0.80 2.63 -0.96
H 0.16 2.50 -2.44

Bond lengths, start to saddle to product (Å; atoms in order): C2-F4 1.33, 1.76, 2.67; F4-C13 3.05, 1.72, 1.40